Easiest reactions found, calculated (gas phase, no zero-point energy; products apart; closed-shell steps only)

C=CN(C)C[SiH3]
- CN1CC[SiH2]C1: ΔE = -91 ± 2 kJ/mol   activation energy 177 ± 2 kJ/mol
- C/C=[N+](/C)C[SiH2-]: ΔE = +142 ± 2 kJ/mol   activation energy 193 ± 2 kJ/mol  ([1,5] hydrogen shift)
- C=C[NH+](C)C[SiH2-]: ΔE = +201 ± 2 kJ/mol   activation energy 231 ± 2 kJ/mol  ([1,3] hydrogen shift)
- C/C=N\C.C=[SiH2]: ΔE = +134 ± 2 kJ/mol   activation energy 271 ± 2 kJ/mol
- C=CN(C)[SiH2]C: ΔE = -139 ± 2 kJ/mol   activation energy 299 ± 2 kJ/mol
CN(C)/C=C\Oc1ccccc1
- CN(C)[C]COc1ccccc1: ΔE = +122 ± 4 kJ/mol   activation energy 253 ± 4 kJ/mol  ([1,2] hydrogen shift)
C=CN(C)CO
- C/C=N/C.C=O: ΔE = +62 ± 2 kJ/mol   activation energy 149 ± 2 kJ/mol  (loss of formaldehyde)
- C=CNC.C=O: ΔE = +81 ± 2 kJ/mol   activation energy 192 ± 2 kJ/mol  (loss of formaldehyde)
- C/C=N\C.C=O: ΔE = +77 ± 2 kJ/mol   activation energy 202 ± 2 kJ/mol  (loss of formaldehyde)
- C=CO.C=NC: ΔE = +89 ± 2 kJ/mol   activation energy 303 ± 2 kJ/mol
- CN1CCOC1: ΔE = -4 ± 2 kJ/mol   activation energy 348 ± 2 kJ/mol
CN(/C=C/S(C)=O)CC#N
- C=C=NC(/C=N/C)S(C)=O: ΔE = +93 ± 3 kJ/mol   activation energy 232 ± 3 kJ/mol  ([3,3] sigmatropic shift)
- C[S+](O)[CH-]C1CN1CC#N: ΔE = +153 ± 3 kJ/mol   activation energy 319 ± 3 kJ/mol
- C=C=N.CN=C=CS(C)=O: ΔE = +198 ± 3 kJ/mol   activation energy 349 ± 3 kJ/mol
CN(/C=C/F)Cc1ccc(C#N)cc1
- C=C1C=CC(C#N)=C[C@@H]1[C@H](F)/C=N\C: ΔE = +90 ± 4 kJ/mol   activation energy 221 ± 4 kJ/mol  ([3,3] sigmatropic shift)
C=CN(C)CCCO
- C/C=N\C.C=CCO: ΔE = +79 ± 2 kJ/mol   activation energy 260 ± 2 kJ/mol
- CN1CCCC1CO: ΔE = -72 ± 2 kJ/mol   activation energy 338 ± 2 kJ/mol
- C=CN(C)C.C=CO: ΔE = +86 ± 2 kJ/mol   activation energy 345 ± 9 kJ/mol
- CN1CCCOCC1: ΔE = -14 ± 2 kJ/mol   activation energy 370 ± 2 kJ/mol
- C=CN(C)CC.C=O: ΔE = +76 ± 2 kJ/mol   activation energy 392 ± 2 kJ/mol  (loss of formaldehyde)
C=CN(C)CCC#N
- C/C=N/C.C=CC#N: ΔE = +66 ± 2 kJ/mol   activation energy 200 ± 2 kJ/mol
- CN1CC=C=NCC1: ΔE = +147 ± 2 kJ/mol   activation energy 309 ± 3 kJ/mol
- C=C1C(=N)CCN1C: ΔE = -21 ± 2 kJ/mol   activation energy 402 ± 2 kJ/mol
- C=CN1CCC(=N)C1: ΔE = -1 ± 2 kJ/mol   activation energy 404 ± 3 kJ/mol
CS/C=C/N(C)CC(F)F
- CS/[C-]=C/[NH+](C)CC(F)F: ΔE = +233 ± 3 kJ/mol   activation energy 271 ± 3 kJ/mol  ([1,3] hydrogen shift)
- C/N=C/CSC.C=C(F)F: ΔE = +85 ± 3 kJ/mol   activation energy 291 ± 3 kJ/mol
- CS/C=C/N(C)/C=C\F.F: ΔE = +95 ± 3 kJ/mol   activation energy 299 ± 3 kJ/mol  (loss of hydrogen fluoride)